Calculated reaction energies (electronic energies, gas phase; machine-learned potential, ±0.7 kcal/mol)

Reactions of CS(=O)CC(C=O)C(N)=O
* C[S+](O)C/C(C=O)=C(/N)[O-], ΔE +20.6 kcal/mol  ([1,4] hydrogen shift)
* CS(=O)CC(C=O)C(=N)O, ΔE +16.5 kcal/mol  ([1,3] hydrogen shift)
* [CH2-][S+]1CC(C=O)C(N)(O)O1, ΔE +36.0 kcal/mol
* [CH2-][S+](O)CC(C=O)C(N)=O, ΔE +30.9 kcal/mol  ([1,3] hydrogen shift)
* CNC(=O)C(C=O)CSO, ΔE +3.0 kcal/mol